Partners for C#CC/C=C/CCl: lowest calculated barriers found (electronic energies, gas phase; relative to separate molecules; closed-shell steps only; ±0.7 kcal/mol)

barrier and reaction energy in kcal/mol
formonitrile oxide → C#CC[C@H]1ON=C[C@@H]1CCl   13.3   -47.3
nitrone → CN1CC=C(C/C=C/CCl)O1   13.7   -47.4
diazomethane → C#CC[C@H]1CN=N[C@@H]1CCl   15.5   -37.8
1,3-butadiene → C#CC[C@H]1CC=CC[C@@H]1CCl   23.2   -43.8
cyclopentadiene → C#CCCC(CCl)C1C=CC=C1   31.2   -23.6
phenol → C#CCC[C@H](CCl)[C@@H]1C=CC=CC1=O   36.5   -5.9
hydrogen chloride → C=C1C[C@H]1[C@@H](Cl)CCl   37.1   -14.0
hydroxylamine → C=C(C/C=C/CCl)ON   48.8   -33.0
hydrazine → C#CCCC(CCl)NN   49.6   -21.9
pyrrole → C=C(C/C=C/CCl)n1cccc1   56.3   -35.3